Calculated reactions (gas phase, no zero-point energy; relative to separate molecules; closed-shell steps only; machine-learned potential, ±0.6 kcal/mol)

C=N[C@H]1[C@H](/C=C/C)N1CC

| product | barrier (kcal/mol) | kind |
|---|---|---|
| C/C=N\C(/C=C/C)/C=N/C | 45 |  |

CBC.OOCF

| product | barrier (kcal/mol) | kind |
|---|---|---|
| C.CBC(F)OO | 46 |  |